Calculated reaction energies (electronic energies, gas phase; relative to the pair in contact; products in contact; closed-shell steps only; machine-learned potential, ±0.5 kcal/mol)

{
 "reactant": "CO/C=C(/[O-])F.N",
 "reactions_kcal_mol": [
  {
   "product": "CO.N/C=C(/[O-])F",
   "reaction_energy": -7
  }
 ]
}